[4+2] cycloaddition, calculated barrier (gas phase, electronic energies; relative to separate molecules; machine-learned potential, ±0.8 kcal/mol)

(barrier; kcal/mol)
C#C/C=C1/CN1.CC(Br)C=O>>C[C@@H](Br)[C@H]1C=C=C[C@@]2(CN2)O1  23.4
COCC(C)=S.O=C/C=C1/CS1>>COC[C@@]1(C)SOC=C[C@@]12CS2  28.0
CC1N=CN1C.S=C/C=C1\CN1>>C[C@@H]1N(C)[C@H]2SC=C[C@]3(CN3)N12  9.1
C/C(C=N)=N\S.O=C(O)c1conn1>>C/C(=N\S)[C@@H]1N[C@H]2ON=NC2=C(O)O1  25.1
CPCOC=S.CSC(=O)C=S>>CPCOC1SC=C(SC)OS1  27.9
C#C/C=C1/CN1.CC(Br)C=O>>C[C@@H](Br)[C@H]1OC=C=C[C@@]12CN2  33.8